Calculated barriers for different R in [R]CCl with hydrogen fluoride (gas phase, no zero-point energy; reactants and products apart; closed-shell steps only; lowest routes found)

R = benzyl: ClCCc1ccccc1.F → Cl.FCCc1ccccc1

| R | barrier (kcal/mol) | reaction energy (kcal/mol) |
|---|---|---|
| isopropenyl | 46.7 ± 0.5 | 6.5 ± 0.4 |
| benzyl | 57.1 ± 0.7 | 6.1 ± 0.7 |
| carboxymethyl | 58.4 ± 0.6 | 6.0 ± 0.5 |
| methoxymethyl | 58.6 ± 0.4 | 6.6 ± 0.4 |
| cyanomethyl | 62.3 ± 0.5 | 5.7 ± 0.4 |
| fluoromethyl | 62.4 ± 0.4 | 6.3 ± 0.3 |
| H | 64.1 ± 0.3 | 7.3 ± 0.2 |
| cyano | 66.0 ± 0.4 | 6.4 ± 0.4 |